Substituent effects on [R]CC=O with hydroxyborane (addition), computed (electronic energies, gas phase; relative to separate molecules; lowest routes found; machine-learned potential, ±0.6 kcal/mol)

R = 4-methylphenyl: BO.Cc1ccc(CC=O)cc1 → Cc1ccc(CCOBO)cc1

| R | barrier relative to R = H (kcal/mol) | reaction energy (kcal/mol) |
|---|---|---|
| methyl | -0.8 | -53.4 |
| cyclopropyl | -0.8 | -54.4 |
| propynyl | -0.7 | -55.1 |
| H | 0.0 | -53.7 |
| 4-methylphenyl | 0.9 | -54.2 |
| 2-oxopropyl | 1.5 | -51.1 |
(R = H: 12.0 kcal/mol)